Calculated reactions, lowest barriers found (gas phase, electronic energies; reactants and products apart; from a machine-learned potential)

Start: C=N/C(C)=C/Cl

| product | barrier (kJ/mol) | reaction energy (kJ/mol) |
|---|---|---|
| CC1=NCC1Cl | 136 ± 2 | -1 ± 2 |

Start: CB1CC1(F)N=O

| product | barrier (kJ/mol) | reaction energy (kJ/mol) |
|---|---|---|
| CB1CC(F)=NO1 | 4 ± 2 | -361 ± 2 |
| C=C(F)B(C)N=O | 112 ± 2 | -131 ± 9 |

Start: CC(=O)[SiH3].CNCC1CN1

| product | barrier (kJ/mol) | reaction energy (kJ/mol) |
|---|---|---|
| CC=O.CN([SiH3])CC1CN1 | 156 ± 3 | -64 ± 3 |
| C.CNCC1CN1C(=O)[SiH3] | 247 ± 3 | -53 ± 3 |
| C.CC(=O)[SiH2]NCC1CN1 | 317 ± 3 | -141 ± 3 |

Start: CC(C)(N)BO.CCS[BH2-]C#[O+]

| product | barrier (kJ/mol) | reaction energy (kJ/mol) |
|---|---|---|
| CCS[BH-](C=O)[NH2+]C(C)(C)BO | 78 ± 4 | -78 ± 4 |
| CCSBC(O)B(O)C(C)(C)N | 335 ± 4 | -102 ± 4 |